Lowest calculated barriers found (gas phase, electronic energies; reactants and products apart; closed-shell steps only; from a machine-learned potential)

C=CC[C@H](O)S[C@H](C)F

| product | reaction energy (kcal/mol) | barrier (kcal/mol) |
|---|---|---|
| C=CCC=O.CC(F)S | 15.4 ± 0.6 | 51.3 ± 0.6 |
| C[C@@H]1C[C@@H](S[C@H](C)F)O1 | 7.2 ± 0.6 | 68.8 ± 0.7 |
| C=C/C=C/SC(C)F.O | 9.3 ± 0.6 | 69.2 ± 0.6 |
| C=CCC=S.CC(O)F | 15.8 ± 0.6 | 75.2 ± 0.6 |
| C=CCC(O)S.C=CF | 26.0 ± 0.6 | 76.2 ± 0.6 |

* * *

C1C2NPON12.CSCC(=O)O

| product | reaction energy (kcal/mol) | barrier (kcal/mol) |
|---|---|---|
| O=C(O)CSCC1CNOPN1 | -34.2 ± 0.8 | 56.8 ± 0.8 |

* * *

NCC(Br)SC(=O)F

| product | reaction energy (kcal/mol) | barrier (kcal/mol) |
|---|---|---|
| F.O=C1NCC(Br)S1 | -6.4 ± 0.6 | 28.0 ± 0.6 |
| O=C(F)NCC(S)Br | -10.3 ± 0.6 | 39.1 ± 0.6 |
| O[C@]1(F)NC[C@H](Br)S1 | 3.0 ± 0.6 | 42.8 ± 0.6 |
| NCC=S.O=C(F)Br | 29.9 ± 0.6 | 51.3 ± 0.6 |
| Br.N/C=C/SC(=O)F | 13.2 ± 0.6 | 55.8 ± 0.6 |
| BrC1CN1.F.O=C=S | 26.5 ± 0.6 | 62.1 ± 0.6 |
| NCC(F)Br.O=C=S | -0.2 ± 0.6 | 76.5 ± 0.6 |

* * *

CN(C)C(C)(C)O

| product | reaction energy (kcal/mol) | barrier (kcal/mol) |
|---|---|---|
| CC(C)=O.CNC | 9.8 ± 0.5 | 37.4 ± 0.5 |
| C.CC(=O)N(C)C | -6.6 ± 0.5 | 72.0 ± 0.5 |
| CN(C)C1(C)CO1.[H][H] | 49.2 ± 0.5 | 123.8 ± 0.5 |

* * *

OC(=S)C1NN=C=C1Cl

| product | reaction energy (kcal/mol) | barrier (kcal/mol) |
|---|---|---|
| N#C[C@]1(Cl)N[C@@H]1C(O)=S | -66.3 ± 0.6 | 15.8 ± 2.1 |
| O=C(S)C1NN=C=C1Cl | -1.7 ± 2.1 | 30.8 ± 0.6 |

* * *

CB(N)COC#N

| product | reaction energy (kcal/mol) | barrier (kcal/mol) |
|---|---|---|
| CB(N)/N=C1\CO1 | 1.3 ± 0.5 | 51.3 ± 0.5 |
| CCB(N)N=C=O | -53.6 ± 0.5 | 55.6 ± 0.5 |
| CB1COC(=N)N1 | -20.8 ± 0.5 | 69.1 ± 0.5 |
| C=[O+]/[C-]=N/B(C)N | 50.1 ± 2.1 | 71.8 ± 2.1 |
| CB1COC(N)=N1 | -14.8 ± 0.5 | 79.0 ± 0.5 |
| N=C1CB(N)CO1 | -14.1 ± 0.5 | 83.3 ± 0.5 |